Calculated reactions, lowest barriers found (gas phase, no zero-point energy; closed-shell steps only)

{"reactant": "C/C=C(\\Cl)C1(C)CC1", "reactions_kcal_mol": [{"product": "CC1=C(Cl)C(C)CC1", "barrier": 55.6, "reaction_energy": -24.7, "error": 2.1, "type": "[1,3] shift of a group"}, {"product": "C=CC(C)/C(Cl)=C/C", "barrier": 62.0, "reaction_energy": -3.6, "error": 0.6}, {"product": "C=C(CC)/C(Cl)=C/C", "barrier": 69.7, "reaction_energy": -6.6, "error": 2.1}, {"product": "CCC1(Cl)CC12CC2", "barrier": 84.8, "reaction_energy": 16.3, "error": 2.1}, {"product": "C/C=C1/CC1(C)CCl", "barrier": 92.1, "reaction_energy": 10.5, "error": 0.6}]}